Computed reactions, easiest found (gas phase, no zero-point energy; products apart; closed-shell steps only; machine-learned potential, ±0.8 kcal/mol)

CCN[C@@H](C)[C@@H](C)[C@H](S)CC
1. C/C=C(/C)C(S)CC.CCN; ΔE = +16.0 kcal/mol   barrier 69.3 kcal/mol
2. C/C=N/CC.CCC(S)CC; ΔE = +13.7 kcal/mol   barrier 101.9 kcal/mol